Calculated barriers for different R in [R]C=N with 1-methoxybutadiene (addition) (gas phase, no zero-point energy; relative to separate molecules; lowest routes found; machine-learned potential, ±0.03 eV)

R = methyl: C=C/C=C/OC.CC=N → C/C=C\C(OC)C(C)=N

barrier relative to R = H, reaction energy (eV)
R = fluoro, 0.04, -0.88
R = methoxy, 0.13, -0.83
R = fluoromethyl, 0.30, -1.05
R = methyl, 0.04, -0.94
R = chloro, 0.02, -0.99
R = H, 0.00, -0.95
(R = H: 1.84 eV)